Loss of acetone: 5 computed examples (gas phase, electronic energies; products apart; closed-shell steps only; machine-learned potential)

(reaction energy, barrier; kcal/mol)
C=C(C=N)C(P)C(C)(C)O → C/C(C=N)=C/P.CC(C)=O: 9 ± 1, 46 ± 1
CCCSCC(C)=O → CC(C)=O.CCC=S: 20 ± 1, 71 ± 2
C=NSC(C)(C)OC → C=NSC.CC(C)=O: -1 ± 1, 77 ± 1
C=C(C=N)C(P)C(C)(C)O → C=C(C=N)CP.CC(C)=O: 7 ± 1, 80 ± 1
COCC(C)(CO)C(C)(C)O → CC(C)=O.COCC(C)CO: 10 ± 1, 91 ± 1